Calculated reactions, lowest barriers found (electronic energies, gas phase; products apart; closed-shell steps only; ±3 kJ/mol)

Reactions of C/C=C(\C)OC(N)=S

| product | barrier (kJ/mol) | reaction energy (kJ/mol) | kind |
|---|---|---|---|
| CCC(C)=O.N=C=S | 204 | 14 |  |

---

Reactions of C#CCC#C/C(C)=C\F

| product | barrier (kJ/mol) | reaction energy (kJ/mol) | kind |
|---|---|---|---|
| C#CC1C=C1/C(C)=C\F | 283 | 63 |  |
| C.C#CC=C=C=C=CF | 476 | 170 | loss of methane |